Easiest reactions found, calculated (electronic energies, gas phase; ±0.7 kcal/mol)

reaction, barrier, reaction energy (kcal/mol)
CCC1=C(Cl)N=C(C)CO1 -> C=C(C)/N=C(/Cl)C(=O)CC | 32 | 4
CCC1=C(Cl)N=C(C)CO1 -> CCC1OC=C(C)N=C1Cl | 48 | -1
CCC1=C(Cl)N=C(C)CO1 -> C=C1COC(CC)C(Cl)=N1 | 64 | 3
CCC1=C(Cl)N=C(C)CO1 -> CC1COC2(CC2)C(Cl)=N1 | 70 | 10
CCC1=C(Cl)N=C(C)CO1 -> CC=C=C(Cl)/N=C(/C)CO | 88 | 33